Computed activation energies (electronic energies, gas phase; relative to the pair in contact)

**[Cl-].c1csc(C2CO2)c1**

| product | barrier (kcal/mol) | kind |
|---|---|---|
| [O-]CC(Cl)c1cccs1 | 21.5 ± 0.6 |  |
| C=Cc1cccs1.[O-]Cl | 60.4 ± 0.6 |  |

---

**C1CC1C1CO1.C[O-]**

| product | barrier (kcal/mol) | kind |
|---|---|---|
| COC(C[O-])C1CC1 | 13.5 ± 0.3 |  |
| CO.[O-]/C=C/C1CC1 | 40.7 ± 0.3 |  |
| C=C([O-])C1CC1.CO | 41.3 ± 2.0 |  |
| CO.[O-]/C=C\C1CC1 | 47.2 ± 2.0 |  |
| COCO[CH-]C1CC1 | 62.2 ± 0.3 |  |

---

**FCC1CO1.[OH-]**

| product | barrier (kcal/mol) | kind |
|---|---|---|
| FCC1[CH-]O1.O | 8.9 ± 0.4 | hydrogen transfer between molecules |
| O.[O-]C/C=C/F | 10.2 ± 0.4 |  |
| OCC1CO1.[F-] | 18.8 ± 0.4 | substitution at carbon |
| OCO[CH-]CF | 55.0 ± 0.4 |  |

---

**C=C(C)C1CO1.[Br-]**

| product | barrier (kcal/mol) | kind |
|---|---|---|
| C=C(C)C([O-])CBr | 23.0 ± 0.5 |  |
| C/C(=C\C[O-])CBr | 35.6 ± 0.5 |  |
| C/C(=C/C[O-])CBr | 37.0 ± 0.5 |  |
| C=C(C)C(C)=O.[Br-] | 63.5 ± 2.1 |  |
| C=CC(=C)C.[O-]Br | 66.9 ± 0.5 |  |